Isomers, calculated energies in kcal/mol (gas phase, no zero-point energy; best shapes found; from a machine-learned potential)

isomer,energy
C=NC(C)(CO)OC=N,0.0
C/N=C(\C)CONC=O,25.9 ± 0.7
C=NOCC(C)(O)N=C,33.0 ± 0.7
C=NC1(C)CONCO1,35.8 ± 0.7
C=NC(=C)CONCO,49.6 ± 0.7

isomer,energy
C[C@@H]1C[C@@](C)(F)C[C@H]1S,0.0
CC(=S)[C@H](C)C[C@@H](C)F,15.2 ± 0.6
C=C(S)[C@H](C)C[C@@H](C)F,17.5 ± 0.6
C[C@@H](F)C[C@H]1C[C@]1(C)S,25.6 ± 0.6

isomer,energy
NC(=O)CSNC(=O)Cl,0.0
N=C(Cl)CSNC(=O)O,9.8 ± 0.6
NC1(Cl)CSNC(=O)O1,15.2 ± 0.6
NC1(Cl)CSN=C(O)O1,21.1 ± 0.6

isomer,energy
C/C=C1\OC(C)(C(C)=N)[SiH2]1,0.0
C=C(N)C1(C)O/C(=C\C)[SiH2]1,4.0 ± 0.7
C=C(OC(=[SiH2])CC)C(C)=N,29.2 ± 0.7

isomer,energy
CNC(=N)C#N,0.0
C/N=C(/N)C#N,0.7 ± 0.4
[C-]#[N+]/C(N)=N\C,19.1 ± 0.4
NC1=NCN[C]1,25.1 ± 0.4
C=NC1(N)C=N1,47.6 ± 0.4

isomer,energy
COC(F)(N=O)N/C=[NH+]\[S-],0.0
CO[C@](F)(N=O)N[C@@H]1NS1,11.3 ± 0.7
COC(F)(N=O)/N=C/[NH2+][S-],22.9 ± 0.7

isomer,energy
C=C1CN=C1C#CBr,0.0
C=C1C#CC(Br)=NC1,6.7 ± 0.6
C=C1C[N+]23C(Br)=C2[C-]13,87.7 ± 0.6

isomer,energy
C=C[Si@H]1C[C@@H](C)CC1=S,0.0
CC(C)CC(=S)[SiH]1C=C1,33.5 ± 0.6
CC(C)/C=C(/S)[SiH]1C=C1,35.2 ± 0.6

isomer,energy
NCOC(=O)CC(=O)O,0.0
NC1OC(=O)CC1(O)O,4.9 ± 0.6
NCO/C(O)=C/C(=O)O,8.6 ± 0.6
O=C(O)CC1(O)NCO1,24.9 ± 0.6

isomer,energy
O=C(Cl)C1CC1,0.0
ClC1=CCCO1,8.3 ± 0.4
ClC1=[O+][CH-]CC1,53.4 ± 2.0